Calculated reaction path (gas phase, electronic energies; ±0.6 kcal/mol)

CC(PO)C(C)(C)Cl → CC(C)(C)C(Cl)PO

20
reactant, positions in Å
C 0.643 -1.470 -0.116
C -0.326 -0.422 0.433
P -2.026 -0.742 -0.268
O -2.149 -2.362 0.066
C 0.142 1.011 0.140
C 1.339 1.394 0.993
C 0.416 1.272 -1.330
Cl -1.215 2.130 0.633
H 0.636 -1.491 -1.208
H 1.663 -1.278 0.212
H 0.355 -2.456 0.238
H -0.381 -0.532 1.519
H -2.750 -0.287 0.849
H -2.363 -2.839 -0.736
H 1.589 2.444 0.841
H 2.203 0.792 0.711
H 1.128 1.234 2.049
H -0.433 0.990 -1.949
H 0.628 2.329 -1.485
H 1.288 0.698 -1.646

20
transition state, 57.9 kcal/mol above the reactant
C 0.648 -1.361 0.284
C -0.486 -0.063 0.638
P -2.197 -0.253 -0.086
O -2.165 -1.964 -0.172
C 0.570 0.509 -0.062
C 1.694 1.160 0.669
C 0.465 0.792 -1.521
Cl -1.818 2.254 0.700
H 1.251 -1.395 -0.621
H 1.255 -1.509 1.165
H -0.158 -2.087 0.164
H -0.425 0.010 1.716
H -2.824 -0.218 1.165
H -2.534 -2.227 -1.017
H 1.441 2.223 0.680
H 2.646 1.029 0.159
H 1.762 0.823 1.700
H -0.219 0.117 -2.027
H 0.038 1.796 -1.581
H 1.439 0.782 -2.005

20
product, 1.1 kcal/mol relative to the reactant
C 0.836 -1.179 -0.311
C -0.786 0.376 0.744
P -2.283 -0.514 0.096
O -2.036 -2.018 0.738
C 0.485 0.299 -0.118
C 1.634 0.984 0.620
C 0.288 0.950 -1.484
Cl -1.350 2.076 0.937
H 1.807 -1.256 -0.801
H 0.888 -1.707 0.641
H 0.106 -1.684 -0.944
H -0.567 0.016 1.749
H -3.116 -0.034 1.125
H -2.039 -2.680 0.045
H 1.412 2.034 0.802
H 2.545 0.924 0.025
H 1.822 0.500 1.579
H -0.564 0.518 -2.010
H 0.125 2.021 -1.391
H 1.178 0.791 -2.094

Changing bonds at start, saddle and product (Å; atoms numbered as listed): C1–C2 1.53, 1.76, 2.48; C5–Cl8 1.83, 3.05, 2.76; C1–C5 2.54, 1.90, 1.53; C2–Cl8 2.71, 2.67, 1.80


C=C(Cl)C(N)COCC → C#CC(N)COCC.Cl (loss of hydrogen chloride)

21
reactant, positions in Å
C -1.778 -3.033 -0.283
C -1.949 -1.727 -0.111
Cl -3.386 -0.944 -0.701
C -0.989 -0.789 0.570
N 0.030 -1.538 1.290
C -0.295 0.085 -0.460
O 0.526 0.997 0.237
C 1.254 1.827 -0.647
C 2.101 2.771 0.170
H -0.872 -3.489 0.085
H -2.520 -3.634 -0.782
H -1.578 -0.126 1.216
H 0.723 -0.883 1.627
H -0.377 -1.992 2.098
H 0.310 -0.552 -1.115
H -1.034 0.619 -1.065
H 0.558 2.382 -1.284
H 1.879 1.208 -1.300
H 2.663 3.435 -0.485
H 1.473 3.374 0.823
H 2.806 2.214 0.786

21
transition state, 71.8 kcal/mol above the reactant
C -1.676 -3.290 -0.286
C -1.297 -2.173 0.137
Cl -3.307 -1.097 -1.235
C -0.769 -0.922 0.688
N 0.293 -1.425 1.555
C -0.176 -0.044 -0.404
O 0.522 0.984 0.258
C 1.090 1.908 -0.658
C 1.834 2.957 0.130
H -1.442 -4.334 -0.231
H -2.576 -2.754 -0.898
H -1.566 -0.379 1.199
H 1.023 -0.726 1.601
H -0.049 -1.603 2.487
H 0.506 -0.638 -1.023
H -0.984 0.341 -1.029
H 0.293 2.358 -1.258
H 1.764 1.377 -1.338
H 2.283 3.683 -0.546
H 1.156 3.481 0.800
H 2.624 2.501 0.722

21
product, 29.2 kcal/mol relative to the reactant
C -1.632 -3.330 -0.104
C -1.112 -2.326 0.318
Cl -3.740 -0.625 -1.396
C -0.490 -1.102 0.832
N 0.627 -1.443 1.709
C 0.036 -0.263 -0.321
O 0.564 0.916 0.240
C 1.086 1.783 -0.749
C 1.645 3.006 -0.065
H -2.073 -4.225 -0.467
H -2.986 -1.539 -0.896
H -1.269 -0.514 1.332
H 1.041 -0.580 2.038
H 0.296 -1.956 2.515
H 0.815 -0.822 -0.849
H -0.777 -0.031 -1.016
H 0.290 2.057 -1.450
H 1.866 1.263 -1.317
H 2.044 3.699 -0.803
H 0.866 3.512 0.502
H 2.445 2.727 0.618

Bond lengths, start to saddle to product (Å; atoms in order): C1–H11 1.08, 1.21, 2.38; C2–Cl3 1.74, 2.66, 3.57; Cl3–H11 2.83, 1.84, 1.29